Loss of formaldehyde, calculated (gas phase, no zero-point energy; products apart; closed-shell steps only; machine-learned potential)

barrier, reaction energy in kcal/mol
- CC(C)C(=O)SCO → C=O.CC(C)C(O)=S: 25.1 ± 0.6, 24.6 ± 0.6
- CC(F)(CN)OCO → C=O.CC(O)(F)CN: 49.5 ± 0.6, 15.2 ± 0.6
- OCOCCC1CO1 → C=O.OCCC1CO1: 49.8 ± 0.3, 16.5 ± 0.3
- C=C1OC[C@H](CC)[C@H]1OC → C=O.CCC1C=C(C)OC1: 49.9 ± 0.4, 8.6 ± 0.4
- C/N=C(/O)OC=O → C=NC(=O)O.C=O: 51.5 ± 0.6, 20.5 ± 0.5
- O/N=C(/Cl)C1CCON1 → C=C(N)/C(Cl)=N\O.C=O: 68.2 ± 0.7, -7.7 ± 0.6
- CCC(CN)([SiH2]OC)SN → C=O.CCC([SiH3])(CN)SN: 79.1 ± 0.7, 49.8 ± 0.7
- COC1(CO)[BH2-][S+]1C → C=O.COC1[BH2-][S+]1C: 91.2 ± 0.6, 21.9 ± 0.6
- C=CC(Br)(CO)C(=C)C → C=CC(Br)C(=C)C.C=O: 94.6 ± 0.6, 19.8 ± 0.6
- CC1=CCCC(CO)C1=S → C=O.CC1=CCCCC1=S: 95.5 ± 0.7, 21.1 ± 0.7